Calculated reaction path (gas phase, electronic energies; ±0.7 kcal/mol)

COC1(C(Br)=C=O)CCO1 → COC1=C(Br)C(=O)OCC1 ([1,3] shift of a group)

Reactant (Å):
C 1.57 1.15 -1.21
O 1.33 0.77 0.14
C 0.17 0.06 0.36
C 0.09 -0.23 1.82
Br -0.06 1.15 3.09
C 0.08 -1.48 2.26
O 0.06 -2.56 2.66
C -1.16 0.51 -0.28
C -1.24 -0.93 -0.80
O 0.12 -1.19 -0.35
H 0.93 1.98 -1.51
H 2.60 1.47 -1.25
H 1.42 0.31 -1.88
H -1.92 0.83 0.42
H -1.04 1.25 -1.07
H -1.95 -1.56 -0.28
H -1.33 -1.06 -1.87

Transition state (Å), 21.6 kcal/mol above it:
C 1.41 1.62 -1.16
O 1.28 1.01 0.13
C 0.23 0.27 0.41
C 0.15 -0.22 1.76
Br 0.34 0.84 3.30
C 0.00 -1.57 1.70
O -0.16 -2.61 2.24
C -1.02 0.29 -0.47
C -1.19 -1.22 -0.49
O 0.13 -1.56 0.02
H 0.64 2.37 -1.32
H 2.39 2.11 -1.14
H 1.39 0.87 -1.94
H -1.81 0.87 -0.01
H -0.83 0.67 -1.47
H -1.96 -1.61 0.17
H -1.31 -1.65 -1.48

Product (Å), at -39.2 kcal/mol:
C 0.58 2.44 -0.67
O 0.76 1.59 0.46
C 0.31 0.33 0.40
C 0.45 -0.48 1.47
Br 1.20 0.14 3.06
C 0.18 -1.93 1.39
O 0.54 -2.73 2.21
C -0.30 -0.22 -0.86
C -1.18 -1.39 -0.48
O -0.47 -2.37 0.28
H -0.48 2.66 -0.83
H 1.10 3.36 -0.42
H 1.01 2.01 -1.57
H -0.92 0.53 -1.35
H 0.48 -0.52 -1.56
H -2.04 -1.04 0.10
H -1.54 -1.92 -1.36

Bond lengths, start to saddle to product (Å; atoms in order): C3–O10 1.44, 1.87, 2.81; C6–O10 2.63, 1.68, 1.36